[R]c1ccco1 with phosphine (addition): calculated barriers for 15 substituents R (gas phase, electronic energies; relative to separate molecules; lowest routes found; ±0.6 kcal/mol)

R = chloromethyl: ClCc1ccco1.P → P[C@H]1C=C[C@H](CCl)O1

| R | barrier (kcal/mol) | reaction energy (kcal/mol) |
|---|---|---|
| fluoro | 42 | -14 |
| tert-butyl | 42 | -2 |
| bromo | 43 | -12 |
| allyl | 43 | -2 |
| methylsulfinyl | 43 | -9 |
| H | 43 | -2 |
| chloromethyl | 44 | -3 |
| difluoromethyl | 44 | -6 |
| cyclopropyl | 44 | -1 |
| fluoromethyl | 44 | -3 |
| carbamoyl | 45 | -2 |
| silyl | 45 | 2 |
| carboxy | 46 | 0 |
| methoxycarbonyl | 46 | 0 |
| 2-thienyl | 46 | 1 |